Calculated relative energies of isomers, kcal/mol (electronic energies, gas phase; best shapes found; ±0.6 kcal/mol)

| isomer | energy |
|---|---|
| C=CC1CN(C)P(Cl)C1 | 0 |
| C=CC(=C)CP(Cl)NC | 11 |
| C=CC1[CH-]P(Cl)[NH+](C)C1 | 39 |

| isomer | energy |
|---|---|
| CCC(C)C(=O)P(C)S | 0 |
| CC/C(C)=C(\O)P(C)S | 8 |
| CCC(C)C(O)=P(C)=S | 16 |

| isomer | energy |
|---|---|
| C=NCCC(N)(N)S | 0 |
| CN(N)CCC(N)=S | 8 |
| CN1CCC(N)(S)N1 | 11 |
| CN(N)CCC(=N)S | 19 |
| CN1CCC(N)([S-])[NH2+]1 | 25 |
| CN1CCC([NH3+])([S-])N1 | 26 |

| isomer | energy |
|---|---|
| S=C=NC=S | 0 |
| N#CSC=S | 6 |
| S=C1N=CS1 | 19 |
| [c-]1ncs[s+]1 | 22 |